Loss of hydrogen: 12 computed examples (electronic energies, gas phase; closed-shell steps only; from a machine-learned potential, ±0.5 kcal/mol)

(barrier; kcal/mol)
C=C(CO)OCN → C=C(C=O)OCN.[H][H]: 102.2
COCO/C(C)=[NH+]\O → CO[C]O/C(C)=[NH+]\O.[H][H]: 97.8
C[C@@H](O)[C@@H](C)PO → CC(=O)C(C)PO.[H][H]: 89.0
CO[SiH2]C(C)F → CO[Si@@H]1C[C@H]1F.[H][H]: 91.4
CO[SiH2]C(C)F → CO/[SiH]=C(/C)F.[H][H]: 82.1
C[C@@H](Br)[C@](C)(F)CO → C[C@@H](Br)[C@](C)(F)C=O.[H][H]: 96.0
CC1=C(Br)CSC1F → Cc1c(Br)csc1F.[H][H]: 69.3
COC(=N)C(O)O → COC(=N)C(=O)O.[H][H]: 83.0
C=CCC(=[OH+])O[BH2-]O → C=CCC(=O)OBO.[H][H]: 13.9
[BH3-]/[NH+]=C/CCO → [BH3-]/[NH+]=C/CC=O.[H][H]: 95.0
COC(S)=C(C)C → C=C(C)C(=S)OC.[H][H]: 49.4
B/C(=C/O)C(C)C → BC(C=O)=C(C)C.[H][H]: 56.9